Calculated reactions, lowest barriers found (electronic energies, gas phase; reactants and products apart; machine-learned potential)

Reactant: CO/C=N\O
Product: C#[N+][O-].CO
Barrier: 224 ± 1 kJ/mol
Reaction energy: 117 ± 1 kJ/mol

Reactant: CO/C=N\O
Product: CO[C]NO
Barrier: 295 ± 2 kJ/mol
Reaction energy: 108 ± 1 kJ/mol

Reactant: CO/C=N\O
Product: CO.[C-]#[N+]O
Barrier: 336 ± 1 kJ/mol
Reaction energy: 178 ± 2 kJ/mol

Reactant: CO/C=N\O
Product: COC(=N)O
Barrier: 374 ± 2 kJ/mol
Reaction energy: -205 ± 1 kJ/mol

Reactant: CO/C=N\O
Product: ONC1CO1
Barrier: 433 ± 2 kJ/mol
Reaction energy: 63 ± 1 kJ/mol

Reactant: C=C(N)F.FC1(S)CNC1
Product: CC(=N)F.FC1(S)CNC1
Barrier: 66 ± 3 kJ/mol
Reaction energy: -48 ± 3 kJ/mol

Reactant: C=C(N)F.FC1(S)CNC1
Product: CC(N)(F)N1CC(F)(S)C1
Barrier: 199 ± 3 kJ/mol
Reaction energy: -133 ± 3 kJ/mol

Reactant: CCC(C)(/C=N/C)OCO
Product: C=O.CCC(C)(O)/C=N/C
Barrier: 194 ± 3 kJ/mol
Reaction energy: 49 ± 3 kJ/mol

Reactant: CCC(C)(/C=N/C)OCO
Product: CC/C(C)=C\NC.O=CO
Barrier: 206 ± 3 kJ/mol
Reaction energy: -21 ± 3 kJ/mol

Reactant: CCC(C)(/C=N/C)OCO
Product: CCC1(C)CN1C.O=CO
Barrier: 297 ± 3 kJ/mol
Reaction energy: 31 ± 3 kJ/mol

Reactant: CCC(C)(/C=N/C)OCO
Product: CCC(C)=C=NC.OCO
Barrier: 329 ± 3 kJ/mol
Reaction energy: 95 ± 3 kJ/mol

Reactant: CCC(C)(/C=N/C)OCO
Product: C=C(CC)OCO.C=NC
Barrier: 356 ± 9 kJ/mol
Reaction energy: 106 ± 3 kJ/mol